Calculated relative energies of isomers, kcal/mol (electronic energies, gas phase; best shapes found; ±0.6 kcal/mol)

C/C=N/C1=CNC(Br)C1 < C/C=N/C1(Br)C=CNC1 < C=CNC1(Br)C=CNC1 < CCN1[C@@H]2C=NC[C@@]21Br
0.0, 2.0, 6.8, 20.0

COC1=NC[C@@H](O)[C@H]1C < COC1=NO[C@@H](C)[C@@H]1C < COC1=NOCCC1C < C=CC(C)/C(=N\O)OC
0.0, 31.4, 35.5, 46.0

CO/C=C(\O)CNC=O < CO/C=C(/O)CNC=O < COC1OCNCC1=O < C=NCC(=O)C(O)OC < COC1=C(O)CNCO1 < CO[C@@H]1OCN2C[C@@]12O < C=NCOC(C=O)OC < COC1OC[NH2+]C=C1[O-]
0.0, 0.9, 4.6, 12.8, 12.9, 19.5, 28.9, 44.4

Cc1ccc[nH]1 < CC1=NCC=C1 < CC1=CCC=N1 < C=C1C=CCN1 < C=C=NCC=C
0.0, 11.9, 14.5, 21.2, 48.7

C=C(Br)C(C)=O < C=C(O)C(=C)Br < OC1=C(Br)CC1
0.0, 10.0, 15.1

C[C@@H]1C[C@H](Cl)CC[C@H]1Cl < C[C@@H]1C[C@H](Cl)CC[C@@H]1Cl < C=C(C)C(Cl)CCCCl < CC1(C)[C@@H](CCl)C[C@H]1Cl
0.0, 0.2, 23.7, 24.1